Lowest calculated barriers found (gas phase, no zero-point energy; relative to separate molecules; closed-shell steps only; machine-learned potential)

Start: C=C1CN=C=C(CO)C1

| product | reaction energy (kJ/mol) | barrier (kJ/mol) |
|---|---|---|
| C=C(C)C/C(C#N)=C/O | -207 ± 3 | 255 ± 9 |
| C=C1C[N+]#CC(C[O-])C1 | +154 ± 9 | 255 ± 9 |
| C=C1CNC2=C(CO2)C1 | -67 ± 3 | 255 ± 3 |

Start: C[C@@]12CCC[C@@H]1ON2

| product | reaction energy (kJ/mol) | barrier (kJ/mol) |
|---|---|---|
| CC(=N)CCCC=O | -161 ± 2 | 172 ± 9 |
| CC1(NO)C=CCC1 | -24 ± 2 | 275 ± 2 |

Start: CC(=O)O.[N-]=[N+]=CO

| product | reaction energy (kJ/mol) | barrier (kJ/mol) |
|---|---|---|
| C[C@@]1(O)N=N[C@H](O)O1 | -99 ± 2 | 73 ± 2 |